Calculated reaction energies (gas phase, electronic energies; relative to separate molecules; ±0.7 kcal/mol)

COC/C=C/C(=O)OC.O=CO

| product | reaction energy (kcal/mol) |
|---|---|
| CO/C=C\C(C(=O)OC)C(O)O | -3.5 |
| CO/C=C/C(C(=O)OC)C(O)O | -2.1 |
| COCCC(OC=O)C(=O)OC | -13.4 |

CC(Cl)C#COC(=S)CN

| product | reaction energy (kcal/mol) |
|---|---|
| CC(Cl)/[C-]=C1/[NH2+]CC(=S)O1 | 21.7 |
| CC(Cl)C1=C([S-])C[NH2+]C1=O | -53.3 |
| CC(Cl)C(=C=O)S[C-]1C[NH2+]1 | 22.9 |
| CC(Cl)C#CO/C(S)=C\N | 5.4 |
| CC(Cl)/C=C1\NCC(=S)O1 | -48.9 |